Easiest reactions found, calculated (gas phase, no zero-point energy; relative to separate molecules; products apart, ions in contact; closed-shell steps only)

Reactions of C#COC(=C=C)NN

| product | reaction energy (kJ/mol) | barrier (kJ/mol) | kind |
|---|---|---|---|
| NNC#CCC=C=O | -151 ± 2 | 102 ± 2 | [3,3] sigmatropic shift |
| C#CO/C(C=C)=N\N | -127 ± 2 | 195 ± 2 | [1,3] hydrogen shift |

Reactions of C[C@@H]1CCO[C@](C)(C=N)O1

| product | reaction energy (kJ/mol) | barrier (kJ/mol) | kind |
|---|---|---|---|
| C=C(C=N)OC(C)CCO | 65 ± 3 | 306 ± 3 |  |
| CC(=C=N)OC(C)CCO | 120 ± 3 | 320 ± 3 |  |
| CC(=C=N)OCCC(C)O | 121 ± 3 | 334 ± 3 |  |

Reactions of C=C(CCN)C(C)/C=N/C

| product | reaction energy (kJ/mol) | barrier (kJ/mol) | kind |
|---|---|---|---|
| C=CC(=C)C(C)/C=N/C.N | 44 ± 3 | 271 ± 3 | loss of ammonia |
| C=C(CCN)/C(C)=C\NC | 10 ± 3 | 285 ± 3 | [1,3] hydrogen shift |

Reactions of C=C=N/C(=N\C)C(N)O

| product | reaction energy (kJ/mol) | barrier (kJ/mol) | kind |
|---|---|---|---|
| C=C/N=C(\N=C)C(N)O | -23 ± 3 | 126 ± 3 | [1,5] hydrogen shift |
| C=C=N/C(C=O)=N\C.N | 55 ± 3 | 189 ± 3 | loss of ammonia |
| CC#N.CN=C=C(N)O | 63 ± 3 | 233 ± 3 |  |
| C=CN=C=NC.NC=O | -21 ± 3 | 240 ± 3 |  |
| C=C=N/C(C=N)=N\C.O | 60 ± 3 | 252 ± 3 | loss of water |

Reactions of NC1CN=NC1=C=S

| product | reaction energy (kJ/mol) | barrier (kJ/mol) | kind |
|---|---|---|---|
| N#N.NC1CC1=C=S | -86 ± 2 | 156 ± 9 | loss of nitrogen |
| N=CC/N=N\C#CS | 169 ± 2 | 206 ± 2 |  |
| C=N/N=C1/C(=S)C1N | 180 ± 2 | 233 ± 9 | [1,5] shift of a group |
| N.S=C=C1C=CN=N1 | 15 ± 2 | 236 ± 2 | loss of ammonia |
| NC1C=NN=C1C=S | -31 ± 2 | 317 ± 3 | [1,5] hydrogen shift |
| C/N=N\C(=C=S)C=N | 89 ± 2 | 432 ± 2 |  |

Reactions of CCCCSC1=CNS1

| product | reaction energy (kJ/mol) | barrier (kJ/mol) | kind |
|---|---|---|---|
| CCCCSC(=S)C=N | -105 ± 3 | 96 ± 9 | ring opening |
| C=CCC.S=C1CNS1 | 67 ± 3 | 183 ± 3 |  |

Reactions of C=C(SC(N)O)P(F)CF

| product | reaction energy (kJ/mol) | barrier (kJ/mol) | kind |
|---|---|---|---|
| C=C(S)P(F)CF.NC=O | -3 ± 3 | 83 ± 3 |  |
| C=C([S-])P(F)CF.[NH2+]=CO | 43 ± 3 | 87 ± 3 | dissociation |
| CC(=S)P(F)CF.N=CO | 20 ± 3 | 138 ± 3 |  |
| C=C(SC=O)P(F)CF.N | 22 ± 3 | 150 ± 3 | loss of ammonia |

Reactions of CC(=S)C(=O)S.OBC(F)S

| product | reaction energy (kJ/mol) | barrier (kJ/mol) | kind |
|---|---|---|---|
| C[C@@H](SB(O)[C@@H](F)S)C(=O)S | -189 ± 3 | 79 ± 3 | addition |
| C[C@@](S)(B(O)[C@H](F)S)C(=O)S | -112 ± 3 | 206 ± 3 | addition |

Reactions of CC[SiH2][SiH3]

| product | reaction energy (kJ/mol) | barrier (kJ/mol) | kind |
|---|---|---|---|
| CC[SiH]=[SiH2].[H][H] | 216 ± 1 | 333 ± 1 | loss of hydrogen |
| CC.[SiH2]=[SiH2] | 190 ± 1 | 350 ± 1 | loss of ethane |
| C1C[SiH2][SiH2]1.[H][H] | 125 ± 1 | 383 ± 1 | loss of hydrogen |
| [H][H].[SiH3][SiH]1CC1 | 179 ± 1 | 395 ± 1 | loss of hydrogen |
| C/C=[SiH]\[SiH3].[H][H] | 217 ± 1 | 400 ± 1 | loss of hydrogen |
| CC1[SiH2][SiH2]1.[H][H] | 190 ± 1 | 426 ± 1 | loss of hydrogen |

Reactions of NC1=C(CO)C(Cl)N1

| product | reaction energy (kJ/mol) | barrier (kJ/mol) | kind |
|---|---|---|---|
| N=C(N)/C(=C/Cl)CO | -89 ± 2 | 103 ± 2 | ring opening |
| C=C1C(=N)NC1Cl.O | 4 ± 2 | 165 ± 2 | loss of water |
| [NH-]C1=C(CO)C(Cl)[NH2+]1 | 106 ± 2 | 264 ± 2 | [1,3] hydrogen shift |

Reactions of C=C1CC2SCN12

| product | reaction energy (kJ/mol) | barrier (kJ/mol) | kind |
|---|---|---|---|
| C=C1CC([S-])[N+]1=C | 67 ± 2 | 111 ± 2 | ring opening |
| C=C1CC=[N+]1C[S-] | 85 ± 2 | 129 ± 2 | ring opening |
| C=C1CC=[S+]C[N-]1 | 76 ± 9 | 155 ± 9 | ring opening |

Reactions of C/C(=C/S)CC#N

| product | reaction energy (kJ/mol) | barrier (kJ/mol) | kind |
|---|---|---|---|
| C#N.C=C(C)C=S | 101 ± 2 | 206 ± 2 | loss of hydrogen cyanide |
| CC1=CSC(=N)C1 | -29 ± 2 | 211 ± 2 |  |
| CC1(CC#N)CS1 | -14 ± 2 | 227 ± 9 |  |
| CC(C=S)CC#N | 4 ± 2 | 269 ± 2 | [1,3] hydrogen shift |
| C=C=CS.C=C=N | 270 ± 2 | 356 ± 2 |  |